Easiest reactions found, calculated (gas phase, electronic energies; reactants and products apart; closed-shell steps only; ±0.03 eV)

Start: C/C(=C/N)CCCl

| product | reaction energy (eV) | barrier (eV) | kind |
|---|---|---|---|
| C=C(C)C=N.CCl | 0.86 | 2.85 | loss of chloromethane |


Start: NC#CON.SNC1N2CN12

| product | reaction energy (eV) | barrier (eV) | kind |
|---|---|---|---|
| N[C][C@H](ON)[C@@H]1N2[C@@H](NS)N12 | -0.82 | 2.09 | addition |